Calculated relative energies of isomers, kcal/mol (electronic energies, gas phase; best shapes found; ±0.8 kcal/mol)

CC/C(=C\C#N)NC  0.0
CC/C(CC#N)=N\C  5.8
CC/C(=N\C)C1C=N1  48.4

CS[C@](C)(O)[C@H]1CNCN1C  0.0
CC/C(=N/CN)C(C)(O)SC  2.0
CSC(C)(C(C)=O)N(C)CN  3.4
C=C(N(C)CN)C(C)(O)SC  9.9